Ring closure (ring of 6), calculated (gas phase, electronic energies)

reaction energy, barrier in kcal/mol
- C=C/C(O)=C\C(=S)CO → OCC1=CC(O)=CCS1: -13.6 ± 0.6, 12.6 ± 0.6
- CC(=N)/C=N\C(C)=C1NN1 → CC1=CN=C(C)C2(NN2)N1: -36.0 ± 0.7, 14.6 ± 0.7
- C#C/N=C(\N=O)C(=O)C(C)N → CC(N)C(=O)C1=NOC=C=N1: -7.3 ± 2.1, 17.8 ± 2.1
- C=C=NC1(F)OCN1N=C → C=C1CN=[N+]2COC2(F)[N-]1: +12.8 ± 0.8, 20.6 ± 0.7
- C=C=N/C=C(\C=C)CC → C=C1CC=C(CC)C=N1: -27.6 ± 0.6, 20.9 ± 0.6
- C=CC(=O)N(N)C(=S)Cl → N[N+]1=C(Cl)SCC=C1[O-]: +14.4 ± 0.6, 21.0 ± 0.6